Lowest calculated barriers found (gas phase, electronic energies; machine-learned potential, ±0.8 kcal/mol)

C=C=CC(C)C/C(=C\F)NO

| product | barrier (kcal/mol) | reaction energy (kcal/mol) |
|---|---|---|
| C=C=CC(C)C/C(CF)=[NH+]/[O-] | 30.9 | -5.5 |
| C=C[C@@H]1[C@H](C)C/C(=N/O)[C@H]1F | 39.8 | -41.6 |